Lowest calculated barriers found (electronic energies, gas phase; reactants and products apart; closed-shell steps only; machine-learned potential)

# BN(CC)NC.CC(=N)CC#N
- CCN(B/N=C/CC(C)=N)NC: reaction energy -23.7 ± 0.8 kcal/mol, barrier 35.8 ± 0.9 kcal/mol

# C[C@@H]1C(=C=O)[C@H]1S[SiH3]
- CC([C]S[SiH3])C=C=O: reaction energy 34.5 ± 0.6 kcal/mol, barrier 57.5 ± 0.6 kcal/mol
- CC([SiH3])C(=C=O)C=S: reaction energy -8.8 ± 0.6 kcal/mol, barrier 58.9 ± 0.6 kcal/mol
- C=CC(C#CO)S[SiH3]: reaction energy 18.8 ± 0.6 kcal/mol, barrier 59.3 ± 0.6 kcal/mol
- CCC(=C=O)C1[SiH2]S1: reaction energy -19.5 ± 0.6 kcal/mol, barrier 62.4 ± 2.1 kcal/mol
- C=CC(C=C=O)S[SiH3]: reaction energy -11.7 ± 0.6 kcal/mol, barrier 66.1 ± 0.6 kcal/mol

# COC(C)=C=C=S
- CC(=O)C(C)=C=S: reaction energy -27.3 ± 0.5 kcal/mol, barrier 52.3 ± 0.5 kcal/mol
- C=O.CC#CC=S: reaction energy 24.9 ± 0.5 kcal/mol, barrier 59.9 ± 0.5 kcal/mol
- CSC#CC(C)=O: reaction energy -6.5 ± 0.5 kcal/mol, barrier 61.6 ± 0.7 kcal/mol

# C=C1C(CC)CN1CC
- C=C.CCC1CN=C1C: reaction energy 19.3 ± 0.6 kcal/mol, barrier 58.7 ± 0.6 kcal/mol
- CCN1C[C@@]2(CC)C[C@@H]12: reaction energy 16.3 ± 0.6 kcal/mol, barrier 83.8 ± 0.7 kcal/mol

# C=C(F)C(=C=CNC)CO
- C=C(F)/C(=C\C=N\C)CO: reaction energy -17.4 ± 0.7 kcal/mol, barrier 46.9 ± 0.7 kcal/mol
- C/N=C\C1=C(CO)C1(C)F: reaction energy 8.9 ± 0.7 kcal/mol, barrier 56.2 ± 0.7 kcal/mol
- C=C(F)C1=C(CNC)OC1: reaction energy 1.4 ± 0.7 kcal/mol, barrier 83.1 ± 0.8 kcal/mol

# CCC(C)N(O)PO
- CCC(C)N=[PH](O)O: reaction energy -54.4 ± 0.6 kcal/mol, barrier 42.7 ± 2.1 kcal/mol
- CCC(C)/N=P/O.O: reaction energy -33.4 ± 0.6 kcal/mol, barrier 51.9 ± 0.6 kcal/mol
- CCC(C)/N=P\O.O: reaction energy -33.4 ± 0.6 kcal/mol, barrier 52.6 ± 0.6 kcal/mol
- CCC(C)[NH+]([O-])PO: reaction energy 28.4 ± 0.6 kcal/mol, barrier 52.7 ± 0.6 kcal/mol
- CC/C(C)=N/PO.O: reaction energy -26.2 ± 0.6 kcal/mol, barrier 59.6 ± 0.6 kcal/mol
- CC/C(C)=N\PO.O: reaction energy -25.4 ± 0.6 kcal/mol, barrier 59.6 ± 0.6 kcal/mol
- CC[C-](C)[NH+]=[PH](O)O: reaction energy -6.3 ± 0.6 kcal/mol, barrier 62.2 ± 0.6 kcal/mol
- CCC(C)=N.OPO: reaction energy -31.9 ± 0.6 kcal/mol, barrier 69.2 ± 0.6 kcal/mol
- C/C=C/C.ONPO: reaction energy 22.3 ± 0.6 kcal/mol, barrier 85.4 ± 0.6 kcal/mol